[R]C#C with silane (addition): calculated barriers for 7 substituents R (electronic energies, gas phase; relative to separate molecules; lowest routes found; machine-learned potential, ±0.5 kcal/mol)

R = trimethylsilyl: C#C[Si](C)(C)C.[SiH4] → C=C([SiH3])[Si](C)(C)C

R,barrier relative to R = H / kcal/mol,reaction energy / kcal/mol
trifluoromethyl,-11,-51
vinyl,-6,-44
oxiranyl,0,-46
trimethylsilyl,0,-36
H,0,-44
silyl,0,-37
carboxymethyl,1,-45
(R = H: 52 kcal/mol)